[1,4] shift of a group: 12 computed examples (gas phase, no zero-point energy; closed-shell steps only)

(barrier; kJ/mol)
CC1(CF)C[OH+]1 → CC1(O)C[F+]C1: 146 ± 2
COC(=O)C1=NSSC1 → C[N+]1=C(C(=O)[O-])CSS1: 291 ± 3
CC1(CCl)C[OH+]1 → CC1(O)C[Cl+]C1: 103 ± 2
CCOC1=C(OC)CCC1 → CC[O+](C)C1=C([O-])CCC1: 391 ± 2
CB(O)/C(S)=C(/C)NF → CC(=N)C(=[SH+])[B-](C)(O)F: 62 ± 3
CC1(CN)C[OH+]1 → CC1(O)C[NH2+]C1: 110 ± 2
ClC1=NSCCN1 → [NH-]/C(Cl)=N\[S+]1CC1: 267 ± 2
COCC1(C)C[OH+]1 → C[O+]1CC(C)(O)C1: 124 ± 1
C[C@]1([C@H]2CO2)C[OH+]1 → C[C@@]1(O)C[O+]2C[C@@H]21: 134 ± 1
CC1(C(=O)O)C[OH+]1 → CC1(O)COC1=[OH+]: 132 ± 1
COC(=O)C1(C)C[OH+]1 → C/[O+]=C1\OCC1(C)O: 139 ± 2
CCN1C=C[C@H](C)O[C@H]1C → C[CH-]/[N+](=C\[C@@H]1O[C@H]1C)CC: 286 ± 3